Calculated reactions, lowest barriers found (gas phase, electronic energies; relative to separate molecules; products apart, ions in contact; closed-shell steps only; machine-learned potential)

# C=C1CCPO1.O=C=C1OC1P

| product | reaction energy (kJ/mol) | barrier (kJ/mol) |
|---|---|---|
| C=C1CCP([C@@]2(C=O)O[C@@H]2P)O1 | -220 ± 4 | 77 ± 4 |
| C=C1CCP(O/C=C2/OC2P)O1 | -209 ± 4 | 89 ± 4 |

# C1=C/C(=C\c2ccccc2)[O+]=C1

| product | reaction energy (kJ/mol) | barrier (kJ/mol) |
|---|---|---|
| C1=CC2C(=[O+]1)Cc1ccccc12 | 47 ± 2 | 358 ± 4 |

# CCOCSSC

| product | reaction energy (kJ/mol) | barrier (kJ/mol) |
|---|---|---|
| CCOC=S.CS | 54 ± 2 | 275 ± 9 |
| CCOSCSC | 60 ± 2 | 280 ± 2 |
| C=C.CSSCO | 75 ± 2 | 301 ± 2 |
| C=S.CCOCS | 133 ± 2 | 304 ± 2 |
| C=O.CCS(C)=S | 99 ± 2 | 305 ± 2 |
| CC=O.CSSC | 16 ± 2 | 352 ± 9 |

# C=CO.N#CCCC(=O)Cl

| product | reaction energy (kJ/mol) | barrier (kJ/mol) |
|---|---|---|
| N#CCCC(O)(Cl)CC=O | -75 ± 3 | 90 ± 3 |
| CC(O)O/C(Cl)=C\CC#N | -24 ± 3 | 147 ± 3 |
| CC(O)O/C(Cl)=C/CC#N | -9 ± 3 | 148 ± 3 |
| C=COC(O)(Cl)CCC#N | -19 ± 3 | 175 ± 3 |
| N#CC/C=C(\Cl)OCCO | 34 ± 3 | 214 ± 3 |
| N#CCCC(Cl)OCC=O | -18 ± 3 | 231 ± 3 |

# C=C(C)OC(N)(O)CSS

| product | reaction energy (kJ/mol) | barrier (kJ/mol) |
|---|---|---|
| CC(C)=O.NC(=O)CSS | -71 ± 3 | 87 ± 3 |
| C=C(C)O.N=C(O)CSS | 23 ± 3 | 160 ± 3 |

# C=[N+](C)[O-].CCC(=O)Cl

| product | reaction energy (kJ/mol) | barrier (kJ/mol) |
|---|---|---|
| C=[N+](C)OC(=O)CC.[Cl-] | 23 ± 3 | 36 ± 3 |
| CCC(=O)ON(C)CCl | -104 ± 3 | 42 ± 3 |
| CCC1(Cl)OCN(C)O1 | -54 ± 3 | 43 ± 3 |
| C=[N+]([O-])CC(O)(Cl)CC | -30 ± 3 | 117 ± 3 |

# O=C(Cl)COc1ccccc1.c1c[nH]cn1

| product | reaction energy (kJ/mol) | barrier (kJ/mol) |
|---|---|---|
| O=C(Cl)COC1=C[C@@H]2C=C[C@H]1[C@@H]1NC=N[C@H]21 | 70 ± 5 | 176 ± 5 |

# CN1S[C@@]2(C)CN[C@@]2(Cl)P1C

| product | reaction energy (kJ/mol) | barrier (kJ/mol) |
|---|---|---|
| CN1SC2(C)CN=C2P1C.Cl | 92 ± 3 | 143 ± 3 |
| C=C1CNC(Cl)P(C)N(C)S1 | -1 ± 3 | 359 ± 3 |